Calculated relative energies of isomers, kcal/mol (gas phase, no zero-point energy; best shapes found; machine-learned potential)

CCCC1N=NC1=C=O  0.0
CCC/C=N/N=C=C=O  8.7 ± 0.6
CCCC1=NN=C1C=O  13.3 ± 0.6
CCCC1=NN2C(=O)C12  14.3 ± 0.7
CCCC(=O)C1=NN=C1  14.6 ± 0.6

COC(=O)CSC(=O)CCCO  0.0
CCCOC(=S)OCC(=O)OC  12.3 ± 0.8
COC(=O)COC1(S)CCCO1  13.6 ± 0.8
COC(=O)COC(=S)CCCO  15.6 ± 0.8
COC(=O)CO/C(S)=C/CCO  32.0 ± 0.8

CSC(=O)CNC(C)=O  0.0
COC(=S)CNC(C)=O  13.2 ± 0.6
COC1(S)CNC(=O)C1  15.7 ± 0.7
COC1(S)CN=C(C)O1  27.0 ± 0.6
COC(=S)C/N=C(\C)O  27.8 ± 0.6
C=C(O)NCC(=S)OC  39.6 ± 0.6
C=C(OC)SOC(C)=N  57.8 ± 0.6

C[SiH]1OCCCC1=O  0.0
C[SiH]1OCCC=C1O  3.5 ± 0.6
C=CCC(=O)[SiH](C)O  6.8 ± 0.6
C=CO[SiH](C)C(=C)O  20.9 ± 0.6
C/[Si-]=[O+]/CCCC=O  33.4 ± 0.6
C[Si]1=C(O)CCCO1  35.0 ± 0.6

[O+]#CCCO  0.0
[OH+]=CC1CO1  30.3 ± 0.2
O=CC1C[OH+]1  32.7 ± 0.2
OCC1C=[O+]1  48.0 ± 0.2

CSC(=O)CC(F)(F)F  0.0
COC(=S)CC(F)(F)F  13.2 ± 0.6
CO/C(S)=C/C(F)(F)F  32.5 ± 0.6

C=C/C(C#CC)=C\C  0.0
C=CC(C)=C=C=CC  8.0 ± 0.3
CC#CC1=C(C)C1C  28.2 ± 0.3
C=C=C=C1[C@@H](C)[C@@H]1C  29.1 ± 0.3
C=C=C=C1[C@@H](C)[C@H]1C  30.0 ± 0.3
CC(C)=C=C1C=C1C  37.8 ± 0.3

CC1C/C(=N\O)CCN1  0.0
CC1C/C(=[NH+]\[O-])CCN1  11.8 ± 0.6
C/C=N/CC/C(C)=N/O  12.9 ± 0.6
C=NC(C)C/C(C)=N\O  15.0 ± 0.6
C[C@@H]1C[C@H](N=O)CCN1  17.6 ± 0.6
C[C@@H]1C[C@@H](N=O)CCN1  18.5 ± 0.6
C=CC/C(CCN)=N\O  19.5 ± 0.6
CC1C=C([N-]O)CC[NH2+]1  54.6 ± 0.6

CN1C(=S)[C@H](F)OC[C@@H]1Br  0.0
CN1C[C@@H](Br)O[C@@H](F)C1=S  0.2 ± 0.7
CN(/C=C\Br)C(=S)C(O)F  10.6 ± 0.7
CN(CC(=O)Br)/C(S)=C\F  17.0 ± 0.7
CN1CC(Br)OC(F)=C1S  21.6 ± 0.7
C/N=C/[C@@H](Br)O[C@@H](F)C=S  32.2 ± 0.7
C[NH+]1CC(Br)OC(F)=C1[S-]  43.3 ± 0.7

C/C=C/CC(=S)OCCC(C)=O  0.0
CC(=O)CCOC(=S)CC1CC1  6.7 ± 0.8
CC1=CCOC(S)(CC2CC2)O1  16.0 ± 0.8